Easiest reactions found, calculated (gas phase, no zero-point energy; products apart)

From N#CC/C([O-])=C/C(F)(F)F

| product | barrier (kcal/mol) | reaction energy (kcal/mol) | kind |
|---|---|---|---|
| N#C[CH-]/C(O)=C/C(F)(F)F | 41 ± 1 | 11 ± 1 | [1,3] hydrogen shift |
| N#C/C=C(/[O-])CC(F)(F)F | 55 ± 1 | -8 ± 1 | [1,3] hydrogen shift |
| [C-]#[N+]C/C([O-])=C/C(F)(F)F | 62 ± 1 | 23 ± 1 | [1,2] shift of a group |

From C/C=C1\OC[C@H]2O[C@@]12C

| product | barrier (kcal/mol) | reaction energy (kcal/mol) | kind |
|---|---|---|---|
| C/C=C1\OCC(=O)C1C | 48 ± 2 | -20 ± 1 |  |
| C=C1/C(=C/C)OCC1O | 56 ± 1 | -7 ± 1 |  |
| C/C=C1\OCC=[O+][C-]1C | 59 ± 2 | 36 ± 1 | ring opening |
| C=CC1=C(C)C(O)CO1 | 67 ± 1 | -12 ± 1 |  |
| C=CO/C(=C\C)C(C)=O | 68 ± 1 | -4 ± 1 |  |
| C/C=C1\OC=CC1(C)O | 68 ± 1 | -12 ± 1 |  |
| C=CC(=O)[C@]1(C)O[C@@H]1C | 70 ± 2 | 2 ± 1 |  |
| CCC1=C(C)OC=CO1 | 81 ± 1 | -2 ± 1 |  |

From C[C@]1(O)C[C@@H](C#N)O1

| product | barrier (kcal/mol) | reaction energy (kcal/mol) | kind |
|---|---|---|---|
| CC(=O)CC(O)C#N | 41 ± 1 | -14 ± 1 |  |
| C=C(C)O.N#CC=O | 49 ± 1 | 19 ± 1 | retro-[2+2] cycloaddition |
| C=CC#N.CC(=O)O | 55 ± 1 | -11 ± 1 | retro-[2+2] cycloaddition |
| C=C1CC(C#N)O1.O | 73 ± 1 | 23 ± 1 | loss of water |

From C#C/C(=C\Br)SCC=O

| product | barrier (kcal/mol) | reaction energy (kcal/mol) | kind |
|---|---|---|---|
| Br[C@H]1O[C@H]2C=C=C1SC2 | 47 ± 1 | 22 ± 1 |  |
| Br[C@H]1C2=C=CO[C@@H]1CS2 | 49 ± 1 | 20 ± 1 |  |
| C#CC(=S)CBr.C=C=O | 55 ± 1 | 18 ± 1 | loss of ketene |
| C#C[C@H]1SC=CO[C@@H]1Br | 68 ± 1 | -4 ± 1 |  |